Calculated reactions and barriers (gas phase, electronic energies; relative to separate molecules; ±0.8 kcal/mol)

CO[C:3](ON)=[S:4].F/[CH:1]=C1\C[CH:2]=N1 → CO[C@:3]1(ON)[C@@H:1](F)C2=N[C@@H:2](C2)[S:4]1 ([4+2] cycloaddition): formed C1–C3, C2–S4; barrier 34 kcal/mol; energy change 16 kcal/mol

CO[C:3](ON)=[S:4].F/[CH:1]=C1\C[CH:2]=N1 → CO[C@:3]1(ON)[C@H:1](F)C2=N[C@H:2](C2)[S:4]1 ([4+2] cycloaddition): formed C1–C3, C2–S4; barrier 34 kcal/mol; energy change 16 kcal/mol

CO[C:3](ON)=[S:4].F/[CH:1]=C1\C[CH:2]=N1 → CO[C@@:3]1(ON)[C@@H:2]2CC(=N2)[C@H:1](F)[S:4]1 ([4+2] cycloaddition): formed C1–S4, C2–C3; barrier 39 kcal/mol; energy change 9 kcal/mol

CO[C:3](ON)=[S:4].F/[CH:1]=C1\C[CH:2]=N1 → CO[C@:3]1(ON)[C@@H:2]2CC(=N2)[C@H:1](F)[S:4]1 ([4+2] cycloaddition): formed C1–S4, C2–C3; barrier 41 kcal/mol; energy change 14 kcal/mol